Calculated reaction energies (electronic energies, gas phase; products apart; ±3 kJ/mol)

C=CC(CC(C)=O)OC#N

| product | reaction energy (kJ/mol) |
|---|---|
| CC(=O)C/C=C/CN=C=O | -97 |
| C=C/C=C\C(C)=O.N=C=O | -47 |
| C=C=CCC(C)=O.N=C=O | +17 |
| C=C1C[C@H](OC#N)[C@@H](C)O1 | -4 |

* * *

C=CC(OC#N)C1CCC1

| product | reaction energy (kJ/mol) |
|---|---|
| O=C=NC/C=C/C1CCC1 | -96 |
| O=C=NC/C=C\C1CCC1 | -91 |
| C=CC=C1CCC1.N=C=O | -41 |
| C=C=CC1CCC1.N=C=O | +19 |
| C=C/C=C/CCCN=C=O | -136 |
| C=C=CC1CCC1.N#CO | +122 |
| C/C=C(\OC#N)C1CCC1 | -9 |

* * *

C=CC(OC#N)C(=O)O

| product | reaction energy (kJ/mol) |
|---|---|
| O=C=NC/C=C/C(=O)O | -132 |
| C/C=C/OC#N.O=C=O | -50 |
| C/C=C\OC#N.O=C=O | -47 |
| C=CC(OC#N)=C(O)O | +77 |
| N=C1C=CC(C(=O)O)O1 | -115 |